Substituent effects on [R]C1CO1 with cyanomethanide, computed (gas phase, electronic energies; relative to the pair in contact; lowest routes found)

R = vinyl: C=CC1CO1.[CH2-]C#N → C=CC(C[O-])CC#N

barrier, reaction energy (kJ/mol)
R = vinyl, 53 ± 3, -143 ± 2
R = 4-(trifluoromethyl)phenyl, 47 ± 5, -152 ± 5
R = 4-pyridyl, 59 ± 4, -148 ± 4
R = allyl, 68 ± 3, -142 ± 3
R = H, 46 ± 2, -159 ± 2
R = propynyl, 51 ± 3, -166 ± 3